Isomers, calculated energies in kcal/mol (gas phase, no zero-point energy; best shapes found; from a machine-learned potential)

C=C/C=C/C=N/C#COCC  0
CCOC1=C=N/C=C\C=C\C1  2 ± 1
C=CC1C=CN1C#COCC  28 ± 1
C=CC1=[N+](/[C-]=C/OCC)C=C1  50 ± 2